Isomers by computed energy, kcal/mol (electronic energies, gas phase; best shapes found; machine-learned potential)

| isomer | energy |
|---|---|
| CC(=O)N1C(=N)CCC1C=O | 0.0 |
| CC(=O)NC(C=O)CCC#N | 1.3 ± 0.8 |
| CC1=N[C@H](CCC#N)[C@H](O)O1 | 4.7 ± 0.8 |

| isomer | energy |
|---|---|
| C=C1CCN[SiH](C)O1 | 0.0 |
| C[SiH]1CC(=O)CCN1 | 10.9 ± 0.6 |
| C=N[SiH](C)CC(C)=O | 29.5 ± 0.6 |
| C=N[SiH](C)CC(=C)O | 42.0 ± 0.6 |
| C=[Si](C)NCCC=O | 52.5 ± 0.6 |
| C[SiH]1CC([O-])=CC[NH2+]1 | 55.8 ± 0.6 |

| isomer | energy |
|---|---|
| COC(=O)CCCOC=O | 0.0 |
| COC(=O)[C@H]1CCO[C@@H]1O | 5.6 ± 0.4 |
| O=C1OC[C@H](O)[C@H]1CCO | 7.3 ± 0.4 |
| COC(=O)/C(=C\O)CCO | 11.2 ± 0.4 |
| COC(=O)/C(=C/O)CCO | 12.1 ± 0.4 |
| COC(=O)C(C=O)CCO | 14.7 ± 0.4 |

| isomer | energy |
|---|---|
| O=C1C=CC([O-])=C(c2ccc(Cl)cc2)C1F | 0.0 |
| O=C1C=CC([O-])(F)C(c2ccc(Cl)cc2)=C1 | 1.9 ± 1.1 |
| O=C1C=CC([O-])(F)C=C1c1ccc(Cl)cc1 | 5.1 ± 1.1 |
| O=C1C(c2ccc(Cl)cc2)=CC([O-])=CC1F | 8.6 ± 1.1 |
| O=C1C=CC([O-])=CC1(F)c1ccc(Cl)cc1 | 9.9 ± 1.1 |
| O=C1C=CC([O-])=C/C1=C1\C=CC(Cl)=CC1F | 20.1 ± 1.1 |

| isomer | energy |
|---|---|
| CCC[C@H]1C(=O)CN[C@H]1C | 0.0 |
| CC/C=C(/CC)C(=O)CN | 11.1 ± 0.7 |
| CCCC1(CC)NCC1=O | 17.1 ± 0.7 |
| CCC[C@]1(CC)[NH+]=C[C@H]1[O-] | 66.2 ± 0.7 |

| isomer | energy |
|---|---|
| C=C(S)C(=C)NC=O | 0.0 |
| CC1=NCOCC1=S | 6.3 ± 0.6 |
| C=C1NCOC=C1S | 9.7 ± 0.6 |
| C=C1NCOCC1=S | 14.2 ± 0.6 |
| CC1=[NH+]COC=C1[S-] | 22.3 ± 0.6 |
| C1NC2=C(CO1)SC2 | 23.3 ± 0.6 |
| C=NC(=C)C(=S)CO | 27.6 ± 0.6 |

| isomer | energy |
|---|---|
| O=C1ON(O)CC1CF | 0.0 |
| O=CC(CF)C[N+](=O)[O-] | 14.2 ± 0.7 |
| O=CC(CF)CON=O | 16.0 ± 0.7 |
| O=CC(/C=[N+](\[O-])O)CF | 25.3 ± 0.7 |
| O=CC(/C=[N+](/[O-])O)CF | 29.3 ± 0.7 |

| isomer | energy |
|---|---|
| CC1(C)CC(C=O)=CO1 | 0.0 |
| CC1COC=C(C=O)C1 | 1.0 ± 0.4 |
| CC1=C[C@H](O)[C@H](C=O)C1 | 3.9 ± 0.4 |
| C=C1C[C@H](O)[C@@H](C=O)C1 | 7.1 ± 0.4 |
| CC1(CC=O)CC=CO1 | 9.3 ± 0.4 |
| C=C(C)C/C(C=O)=C/O | 9.5 ± 0.4 |
| C=C(C)C/C(C=O)=C\O | 11.0 ± 0.4 |
| C=C(C)CC(C=O)C=O | 15.4 ± 0.4 |
| C=C1COCC(C=O)C1 | 15.5 ± 0.4 |

| isomer | energy |
|---|---|
| Cc1c([O-])oc(CNO)[n+]1C | 0.0 |
| CC(=C=O)N(C)C(=O)CNO | 4.0 ± 0.8 |
| CN(C(=O)CNO)C1=C(O)C1 | 39.7 ± 0.8 |
| CN(C1=C(O)C1)C1(O)CNO1 | 61.9 ± 0.8 |
| C[N+](=C1\CC1O)/C([O-])=C\NO | 63.6 ± 0.8 |

| isomer | energy |
|---|---|
| N/C=C1/CCBO1 | 0.0 |
| BO/C(C=C)=C\N | 24.1 ± 0.5 |
| N[C]C1CCBO1 | 30.0 ± 0.5 |